Loss of hydrogen chloride, calculated barrier and reaction energy (electronic energies, gas phase; products apart; closed-shell steps only; from a machine-learned potential, ±0.6 kcal/mol)

(barrier, reaction energy; kcal/mol)
CCC(C)(Cl)O/C=C\OO>>C=C(CC)O/C=C\OO.Cl  37.4  20.4
CC[C@H](CCl)[C@@H](C)CC>>C=C(CC)C(C)CC.Cl  57.0  15.5
C=C1C[C@](N)(O)[C@@H](C)[C@@H]1Cl>>C=C1C=C(C)C(N)(O)C1.Cl  49.5  12.4
SC1=C(Cl)COC1>>Cl.S=C=C1COC1  85.8  42.5
C=CCC(=O)C(C)(C)Cl>>C=CCC(=O)C(=C)C.Cl  55.5  17.8
CC1(Cl)NCCNO1>>CC1=NCCNO1.Cl  9.3  6.4
CC1C=C(Cl)N1>>C/C=C/C#N.Cl  80.6  -19.1
C=C(CN)C(N)CCl>>C=C(C=N)C(C)N.Cl  76.2  8.8
C=N/C=C(\Cl)CC(=C)C>>C=NC=C=CC(=C)C.Cl  74.8  27.9
CO[C@H]1C[C@@]12C[C@H](Cl)C2>>CO[C@H]1C[C@]12C=CC2.Cl  61.9  25.2
C/N=C(\C)C(=O)NCCl>>C=NC(=O)/C(C)=N/C.Cl  41.2  32.4
C#C[C@H](C)/C=C/[C@@H](N)Cl>>C#CC(C)C=C=CN.Cl  76.3  32.5